[1,5] hydrogen shift: 15 computed examples (electronic energies, gas phase; closed-shell steps only; ±3 kJ/mol)

(reaction energy; kJ/mol)
C=CC1=CN=C(Cl)C1>>C=C=C1C=NC(Cl)C1  72
C=C(Br)/N=C(\CC)CN>>C/C=C(CN)\N=C(/C)Br  -17
C1=CC2=C(C1)CNCC2>>C1=CC2CNCCC2=C1  1
C/C(=C/C(F)=N\[SiH3])CO>>CC(/C=C(/F)N=[SiH2])CO  94
C/C(=C\C(=O)O)C(C)N>>C=C(C=C(O)O)C(C)N  72
C=C=C(C)C1=C(C)OC1=N>>C=C/C(C)=C1\C(=C)OC1=N  -71
CC#CC(=O)C(=C=S)N=O>>C=C=C=C(O)C(=C=S)N=O  77
CN([SiH3])C1C=NC(=O)C1>>CN([SiH3])C1=CN=C(O)C1  -2
N=C=CC(=O)Cl>>N#C/C=C(\O)Cl  -22
C=C(/C=N\N)C(C)C>>C/C(=C\N=N)C(C)C  2
CC/C(CSS)=N/C=S>>CCC(=C/SS)/N=C\S  12
CC/C(CSS)=N/C=S>>CCC(=C\SS)/N=C\S  14
C/C=C/C(S)=C\C(=C=O)N=O>>CC=C=C(S)/C=C(\C=O)N=O  96
CCC(=S)/C=N/C(C)F>>CC/C(S)=C\N=C(\C)F  -14
C=C=C(CP)C(N)=O>>C#C/C(CP)=C(/N)O  81